Calculated reaction energies (gas phase, electronic energies; reactants and products apart; machine-learned potential, ±0.6 kcal/mol)

CC(=[O:3])[OH:4].NCN=[C:1]=[O:2] → CC([O:3]/[C:1](=N\CN)[OH:2])=[O:4] (addition): broken O4–H5; formed C1–O3, O2–H5; energy change 7 kcal/mol

NC[N:1]=[C:2]=O.OC([CH3:3])=[O:4] → NC[NH:1][C:2](=O)[O:4]C(O)=[CH2:3] (addition): broken C3–H5; formed N1–H5, C2–O4; energy change 6 kcal/mol

NCN=[C:1]=[O:2].OC([CH3:3])=[O:4] → NC/N=[C:1](/[OH:2])[O:4]C(O)=[CH2:3] (addition): broken C3–H5; formed C1–O4, O2–H5; energy change 26 kcal/mol

C[C:3](O)=[O:4].N[CH2:1]N=[C:2]=O → C[C:3](O)([C:2](=O)/N=[CH:1]\N)[OH:4] (addition): broken C1–H5; formed C2–C3, H5–O4; energy change -3 kcal/mol

C[C:3](O)=[O:4].N[CH2:1]N=[C:2]=O → C[C:3](O)([C:2](=O)/N=[CH:1]/N)[OH:4] (addition): broken C1–H5; formed C2–C3, H5–O4; energy change 0 kcal/mol


CC(=O)CCN=[C:1]=[O:2].CC(=[O:3])[OH:4] → CC(=O)CC/N=[C:1](/[OH:2])[O:3]C(C)=[O:4] (addition): broken O4–H5; formed C1–O3, O2–H5; energy change 4 kcal/mol


CC(=[O:3])[OH:4].C[C:1](OCN=C=O)=[O:2] → CC([O:3][C:1](C)(OCN=C=O)[OH:2])=[O:4] (addition): broken O4–H5; formed C1–O3, O2–H5; energy change 6 kcal/mol

CC(=O)OCN=[C:1]=[O:2].CC(=O)[OH:3] → CC(=O)OC/N=[C:1](/[OH:2])[O:3]C(C)=O (addition): broken O3–H4; formed C1–O3, O2–H4; energy change 5 kcal/mol


CC(=[O:3])[OH:4].O=[C:2]=[N:1]CBr → CC([O:3][C:2](=O)[NH:1]CBr)=[O:4] (addition): broken O4–H5; formed N1–H5, C2–O3; energy change -16 kcal/mol

BrCN=[C:1]=[O:2].CC(=[O:3])[OH:4] → CC([O:3]/[C:1](=N/CBr)[OH:2])=[O:4] (addition): broken O4–H5; formed C1–O3, O2–H5; energy change 2 kcal/mol

BrCN=[C:1]=[O:2].CC(=[O:3])[OH:4] → CC([O:3]/[C:1](=N\CBr)[OH:2])=[O:4] (addition): broken O4–H5; formed C1–O3, O2–H5; energy change 3 kcal/mol

O=[C:2]=[N:1]CBr.OC([CH3:3])=[O:4] → O=[C:2]([NH:1]CBr)[O:4]C(O)=[CH2:3] (addition): broken C3–H5; formed N1–H5, C2–O4; energy change 7 kcal/mol

C[C:3](O)=[O:4].O=[C:2]=N[CH2:1]Br → C[CH:3](O)[O:4][C:2](=O)/N=[CH:1]\Br (addition): broken C1–H5; formed C2–O4, H5–C3; energy change 5 kcal/mol


N#CCN=[C:1]=[O:2].[NH3:3] → N#CC/N=[C:1](/[OH:2])[NH2:3] (addition): broken N3–H4; formed C1–N3, O2–H4; energy change -12 kcal/mol

O=C=NC[C:1]#[N:2].[NH3:3] → O=C=NC[C:1](=[NH:2])[NH2:3] (addition): broken N3–H4; formed C1–N3, N2–H4; energy change -14 kcal/mol

N#C[CH2:1][N:2]=C=O.[NH3:3] → N#C[CH2:1][NH2:3].O=C=[NH:2] (exchange): broken C1–N2, N3–H4; formed C1–N3, N2–H4; energy change -3 kcal/mol


OCCCN=[C:1]=[O:2].[NH3:3] → OCCC/N=[C:1](/[OH:2])[NH2:3] (addition): broken N3–H4; formed C1–N3, O2–H4; energy change -7 kcal/mol


O=[C:2]=[N:1]CC1CCC1.[NH3:3] → O=[C:2]([NH:1]CC1CCC1)[NH2:3] (addition): broken N3–H4; formed N1–H4, C2–N3; energy change -22 kcal/mol

C1CC(CN=[C:1]=[O:2])C1.[NH3:3] → C1CC(C/N=[C:1](/[OH:2])[NH2:3])C1 (addition): broken N3–H4; formed C1–N3, O2–H4; energy change -7 kcal/mol


FC(F)(F)OCN=[C:1]=[O:2].[NH3:3] → FC(F)(F)OC/N=[C:1](/[OH:2])[NH2:3] (addition): broken N3–H4; formed C1–N3, O2–H4; energy change -11 kcal/mol


O=C(O)CC[N:1]=[C:2]=O.[NH3:3] → O=C(O)CC[NH:1][C:2](=O)[NH2:3] (addition): broken N3–H4; formed N1–H4, C2–N3; energy change -24 kcal/mol

O=C(O)CCN=[C:1]=[O:2].[NH3:3] → O=C(O)CC/N=[C:1](/[OH:2])[NH2:3] (addition): broken N3–H4; formed C1–N3, O2–H4; energy change -7 kcal/mol

O=C=NCC[C:1](O)=[O:2].[NH3:3] → O=C=NCC[C:1](O)([OH:2])[NH2:3] (addition): broken N3–H4; formed C1–N3, O2–H4; energy change 5 kcal/mol

O=C=NC[CH2:1][C:2](=O)O.[NH3:3] → O=C=NC[CH3:1].O=[C:2](O)[NH2:3] (exchange): broken C1–C2, N3–H4; formed C1–H4, C2–N3; energy change -6 kcal/mol


CC(C)(C)C[N:1]=[C:2]=O.[NH3:3] → CC(C)(C)C[NH:1][C:2](=O)[NH2:3] (addition): broken N3–H4; formed N1–H4, C2–N3; energy change -21 kcal/mol

CC(C)(C)CN=[C:1]=[O:2].[NH3:3] → CC(C)(C)C/N=[C:1](/[OH:2])[NH2:3] (addition): broken N3–H4; formed C1–N3, O2–H4; energy change -6 kcal/mol

CC(C)(CN=[C:1]=[O:2])[CH3:3].[NH3:4] → CC1(C)CN=[C:1]([OH:2])[CH2:3]1.[NH3:4] (exchange): broken C3–H5, N4–H6; formed C1–C3, O2–H6, H5–N4; energy change 1 kcal/mol


COCCN=[C:1]=[O:2].c1ccc([NH2:3])cc1 → COCC/N=[C:1](/[OH:2])[NH:3]c1ccccc1 (addition): broken N3–H4; formed C1–N3, O2–H4; energy change -3 kcal/mol

COC[CH2:1]N=[C:2]=O.N[c:3]1cccc[cH:4]1 → COC/[CH:1]=N/[C:2](=O)[C:3]1(N)C=CC=C[CH2:4]1 (addition): broken C1–H5; formed C2–C3, H5–C4; energy change 28 kcal/mol


NC(=O)CN=[C:1]=[O:2].c1cc[cH:4]c([NH2:3])c1 → NC(=O)C/N=[C:1](/[OH:2])[CH:4]1C=CC=CC1=[NH:3] (addition): broken N3–H5; formed C1–C4, O2–H5; energy change 21 kcal/mol

N[c:2]1cccc[cH:3]1.O=C=NCC(=O)[NH2:1] → N[C@@H:2]1C=CC=C[C@H:3]1[NH:1]C(=O)CN=C=O (addition): broken N1–H4; formed N1–C3, H4–C2; energy change 19 kcal/mol